Calculated reaction path (electronic energies, gas phase; machine-learned potential, ±2 kJ/mol)

C1=C2NOCOC12 → C=O.N=C=CC=O (loss of formaldehyde)

Reactant (Å):
C -0.859 -1.550 0.237
C -0.588 -0.405 0.814
N 0.184 0.519 1.484
O 0.604 1.446 0.459
C 0.897 0.746 -0.749
O -0.255 0.302 -1.428
C -1.172 -0.272 -0.498
H -0.698 -2.610 0.195
H 1.028 0.119 1.883
H 1.393 1.466 -1.392
H 1.561 -0.092 -0.514
H -2.175 0.071 -0.707

Transition state (Å), 102 kJ/mol above it:
C -0.744 -1.587 0.104
C -0.350 -0.644 0.959
N 0.047 0.417 1.533
O 0.752 1.572 0.349
C 0.974 0.822 -0.754
O -0.262 0.335 -1.390
C -1.095 -0.391 -0.607
H -1.188 -2.558 0.242
H 0.889 0.401 2.088
H 1.410 1.457 -1.520
H 1.604 -0.057 -0.566
H -2.117 -0.024 -0.651

Product (Å), at -289 kJ/mol:
C -1.210 -1.222 0.450
C -0.737 -0.241 1.210
N -0.400 0.729 1.842
O 2.132 0.779 0.406
C 1.672 1.202 -0.631
O -0.682 -0.104 -1.577
C -1.172 -1.057 -0.995
H -1.566 -2.136 0.897
H 0.597 0.873 2.002
H 0.867 1.946 -0.646
H 2.040 0.856 -1.604
H -1.620 -1.884 -1.566

Changing bonds at start, saddle and product (Å; atoms numbered as listed): C2-C7 1.44, 1.75, 2.39; N3-O4 1.44, 1.80, 2.91; C5-O6 1.41, 1.47, 2.85


C/C(=N/[SiH3])C(C)C → CC1=N[SiH2]CC1C.[H][H] (loss of hydrogen)

Reactant (Å):
C -1.887 0.666 -1.137
C -0.666 0.524 -0.255
N -0.024 1.567 0.058
Si 1.300 2.247 0.892
C -0.343 -0.909 0.140
C -0.004 -1.727 -1.111
C 0.749 -1.045 1.182
H -2.652 -0.069 -0.893
H -1.601 0.510 -2.179
H -2.287 1.671 -1.044
H 2.380 1.363 1.387
H 1.926 3.210 -0.032
H 0.733 2.961 2.051
H -1.274 -1.311 0.555
H -0.813 -1.720 -1.838
H 0.892 -1.328 -1.588
H 0.194 -2.763 -0.836
H 1.720 -0.768 0.774
H 0.557 -0.417 2.052
H 0.811 -2.079 1.518

Transition state (Å), 286 kJ/mol above it:
C -2.210 0.681 -1.074
C -0.930 0.606 -0.288
N -0.271 1.646 0.017
Si 1.288 1.489 0.799
C -0.404 -0.776 0.086
C 0.184 -1.446 -1.157
C 0.618 -0.618 1.196
H -2.727 -0.277 -1.106
H -1.995 0.994 -2.095
H -2.866 1.430 -0.634
H 2.681 0.745 1.437
H 2.166 1.970 -0.284
H 1.175 2.263 2.039
H -1.247 -1.379 0.438
H -0.551 -1.506 -1.960
H 1.038 -0.876 -1.526
H 0.520 -2.457 -0.929
H 1.871 0.045 1.275
H 0.142 -0.433 2.162
H 1.230 -1.520 1.299

Product (Å), at 27 kJ/mol:
C -2.352 0.811 -1.196
C -1.094 0.731 -0.380
N -0.486 1.786 0.006
Si 0.934 1.341 0.927
C -0.556 -0.667 -0.045
C -0.157 -1.405 -1.324
C 0.634 -0.516 0.929
H -3.131 0.181 -0.765
H -2.170 0.448 -2.208
H -2.692 1.841 -1.245
H 3.566 -0.066 2.536
H 2.165 1.766 0.231
H 0.923 1.966 2.264
H -1.370 -1.223 0.429
H -1.000 -1.519 -2.005
H 0.632 -0.861 -1.846
H 0.219 -2.398 -1.083
H 3.780 0.331 1.947
H 0.373 -0.869 1.926
H 1.494 -1.096 0.596

Changing bonds at start, saddle and product (Å; atoms numbered as listed): Si4-H11 1.48, 1.70, 3.39; C7-H18 1.09, 1.42, 3.41; Si4-C7 3.35, 2.25, 1.88; H11-H18 2.31, 1.08, 0.74


O=C1C[C@@H]2[SiH2][C@]12Br → C=C[SiH2]C(Br)=C=O

Reactant (Å):
O 1.741 1.634 -1.011
C 0.882 0.961 -0.522
C -0.134 1.213 0.605
C -0.907 -0.048 0.161
Si 0.084 -1.544 0.493
C 0.252 -0.334 -0.915
Br 0.044 -0.843 -2.731
H -0.673 2.139 0.415
H 0.262 1.225 1.619
H -1.949 0.007 -0.118
H -0.434 -2.846 0.069
H 1.045 -1.556 1.603

Transition state (Å), 74 kJ/mol above it:
O 1.017 2.088 -0.884
C 0.738 1.012 -0.436
C -0.425 1.036 0.889
C -1.137 -0.039 0.307
Si -0.051 -1.529 0.154
C 1.046 -0.332 -0.696
Br 2.401 -0.710 -1.945
H 0.169 0.841 1.775
H -0.845 2.033 0.851
H -2.000 0.171 -0.313
H -0.548 -2.597 -0.726
H 0.396 -2.092 1.443

Product (Å), at -59 kJ/mol:
O 1.302 2.152 -1.650
C 1.343 1.012 -1.447
C -1.184 0.668 1.703
C -1.107 0.181 0.458
Si 0.158 -1.078 -0.028
C 1.348 -0.279 -1.194
Br 2.700 -1.297 -2.060
H -0.513 0.331 2.483
H -1.915 1.415 1.984
H -1.808 0.558 -0.280
H -0.436 -2.235 -0.724
H 0.875 -1.547 1.174

Bond lengths, start to saddle to product (Å; atoms in order): C2-C3 1.54, 1.76, 4.05; C4-C6 1.61, 2.42, 3.00